Loss of carbon dioxide, calculated (gas phase, no zero-point energy; closed-shell steps only; from a machine-learned potential, ±2 kJ/mol)

(barrier; kJ/mol)
O=C(O)SC1CO1 | O=C=O.SC1CO1 | 176
O=NCOC(=O)F | O=C=O.O=NCF | 319
O=C(O)C(S)SS | O=C=O.SS[CH-][SH2+] | 221
O=C(O)C(S)SS | O=C=O.SCSS | 314